Computed reactions, easiest found (gas phase, electronic energies; relative to separate molecules; products apart, ions in contact; closed-shell steps only; machine-learned potential)

# NSC#CC1CNN1
→ [NH-]NCC=C=C=[S+]N: reaction energy +1.05 ± 0.09 eV, barrier 1.83 ± 0.09 eV
→ N.S=C=C=C1CNN1: reaction energy -0.24 ± 0.02 eV, barrier 2.23 ± 0.02 eV


# C/N=C(\Br)NO.Cc1ccnc(=O)o1
→ CN(/C(Br)=N\O)C1(C)CC=NC(=O)O1: reaction energy -0.21 ± 0.04 eV, barrier 1.53 ± 0.04 eV


# CC1=COC(P)=C(F)C1
→ C/C(=C/O)CC(F)=C=P: reaction energy +1.00 ± 0.03 eV, barrier 2.73 ± 0.03 eV
→ CC1=C[OH+]C(P)=C(F)[CH-]1: reaction energy +2.83 ± 0.03 eV, barrier 3.12 ± 0.03 eV


# CN[SiH2]C1CP(C)C=C1S
→ CN[SiH2]C1CP(C)CC1=S: reaction energy -0.22 ± 0.03 eV, barrier 2.30 ± 0.03 eV
→ C.CN[SiH2]C1=C(S)C=PC1: reaction energy +0.57 ± 0.03 eV, barrier 2.74 ± 0.03 eV
→ CN[SiH2]SC1=CP(C)CC1: reaction energy -0.71 ± 0.03 eV, barrier 2.79 ± 0.03 eV
→ C.CN[SiH2]C1CP=CC1=S: reaction energy +0.47 ± 0.03 eV, barrier 3.42 ± 0.03 eV
→ CN[SiH2]CCP(C)C=C=S: reaction energy +0.78 ± 0.03 eV, barrier 3.50 ± 0.03 eV
→ CN[SiH2]/C(C)=C(S)/C=P\C: reaction energy +0.93 ± 0.03 eV, barrier 4.02 ± 0.03 eV
→ CC1[SiH2]N(C)P(C)C=C1S: reaction energy -0.23 ± 0.03 eV, barrier 4.15 ± 0.03 eV


# B[C@H](C(=O)[C@H]([SiH3])Cl)[C@H](C)N
→ B/C(=C(/[O-])[C@H]([SiH3])Cl)[C@H](C)[NH3+]: reaction energy +0.22 ± 0.03 eV, barrier 1.78 ± 0.03 eV


# CC(=O)SO.CC(C)N(C)N
→ C.CC(C)N(N)CC(=O)SO: reaction energy -0.07 ± 0.03 eV, barrier 4.23 ± 0.03 eV


# C=C(C)CC#[N+]CO
→ C=C(C)CC#[NH+].C=O: reaction energy +0.12 ± 0.02 eV, barrier 0.88 ± 0.02 eV
→ C=C(C)C=C=NC[OH2+]: reaction energy +1.61 ± 0.02 eV, barrier 1.84 ± 0.02 eV


# C=C(O)/C(ON)=C(/C)S
→ CC(=S)/C(ON)=C(\C)O: reaction energy -0.33 ± 0.03 eV, barrier 0.71 ± 0.03 eV
→ C=C=C(ON)C(C)=S.O: reaction energy +1.17 ± 0.03 eV, barrier 1.97 ± 0.03 eV